Computed activation energies (electronic energies, gas phase; ±0.03 eV)

Start: C#C/C(=C\NC)C(C)N
- C=C=C(/C=N/C)C(C)N: activation energy 1.84 eV  ([1,5] hydrogen shift)

* * *

Start: CC(=O)C(N)(F)CN
- CC(=O)C(=N)CN.F: activation energy 1.86 eV  (loss of hydrogen fluoride)
- C/C(O)=C(/N)F.C=N: activation energy 2.16 eV
- C[C@@]1(O)NC[C@@]1(N)F: activation energy 2.26 eV

* * *

Start: CC(N)(O)/C(=C/O)C[SiH2]O
- CC(=N)/C(=C/O)C[SiH2]O.O: activation energy 1.32 eV  (loss of water)
- CC(=O)/C(=C/O)C[SiH2]O.N: activation energy 1.83 eV  (loss of ammonia)
- C=C(CO)C(C)(N)O.[OH+]=[SiH-]: activation energy 2.75 eV
- C=C(C=O)C(C)(N)O.O[SiH3]: activation energy 2.91 eV
- CC(=N)O.O/C=C\C[SiH2]O: activation energy 3.99 eV

* * *

Start: CP(F)N(CN)C(=O)F
- C=N.CP(F)/N=C(\O)F: activation energy 1.65 eV
- CP(F)/N=C(\F)OCN: activation energy 1.89 eV  ([1,3] shift of a group)
- CP(F)N1CNC1=O.F: activation energy 2.12 eV  (loss of hydrogen fluoride)
- C=PN(CN)C(=O)F.F: activation energy 2.95 eV  (loss of hydrogen fluoride)
- C=PF.NCNC(=O)F: activation energy 3.10 eV